Easiest reactions found, calculated (electronic energies, gas phase; reactants and products apart)

{"reactant": "CCC(=S)CO.NC1=NOC1=O", "reactions_kj_mol": [{"product": "CCC(=S)COC(=O)/C(N)=N\\O", "barrier": 132, "reaction_energy": -112, "error": 4}, {"product": "CCC(=S)COC1(N)NOC1=O", "barrier": 175, "reaction_energy": -46, "error": 4, "type": "addition"}]}

{"reactant": "CSC(N)(/C=N\\CN)CO", "reactions_kj_mol": [{"product": "C=O.CS/C(N)=C\\NCN", "barrier": 192, "reaction_energy": 69, "error": 3, "type": "loss of formaldehyde"}, {"product": "CS.NCN=C=C(N)CO", "barrier": 221, "reaction_energy": 115, "error": 3, "type": "loss of methanethiol"}, {"product": "C=N.CSC(N)(C=N)CO", "barrier": 241, "reaction_energy": 54, "error": 3}, {"product": "CS[C@@]1(CO)N[C@H]1NCN", "barrier": 308, "reaction_energy": 43, "error": 3}]}

{"reactant": "CC(C)(O)C(=S)C#CN1CS1", "reactions_kj_mol": [{"product": "CC(C)(O)C1=C=C=NCSS1", "barrier": 107, "reaction_energy": -90, "error": 9, "type": "[1,5] shift of a group"}, {"product": "C=C(C)O.S=C=C=CN1CS1", "barrier": 223, "reaction_energy": 72, "error": 3}]}